Calculated reactions, lowest barriers found (gas phase, electronic energies; reactants and products apart; closed-shell steps only)

**CB1C(C)N1CC=N**

| product | barrier (kcal/mol) | reaction energy (kcal/mol) |
|---|---|---|
| CBC(C)/N=C/C=N | 29.7 ± 0.6 | 10.5 ± 0.6 |
| C=CN.CB1N=C1C | 45.5 ± 0.6 | 12.1 ± 0.6 |
| CB1C(C)N1/C=C/N | 65.1 ± 0.6 | -1.3 ± 0.6 |

**CC(C)(O)OC(=O)C=O**

| product | barrier (kcal/mol) | reaction energy (kcal/mol) |
|---|---|---|
| CC(C)=O.O=CC(=O)O | 18.3 ± 0.4 | 9.1 ± 0.4 |
| C=C(C)O.O=CC(=O)O | 39.2 ± 0.4 | 20.1 ± 0.4 |
| CC(C)(O)O[C]O.[C-]#[O+] | 66.7 ± 0.4 | 38.6 ± 0.4 |

**C=C(C)C1(F)CN1C**

| product | barrier (kcal/mol) | reaction energy (kcal/mol) |
|---|---|---|
| C=NCC(F)=C(C)C | 33.9 ± 0.6 | -12.8 ± 0.6 |
| C=C(C)C1=CN1C.F | 58.5 ± 0.6 | 47.5 ± 0.6 |

**CB(C)N.CC(Br)=C=N**

| product | barrier (kcal/mol) | reaction energy (kcal/mol) |
|---|---|---|
| C[B-]1(C)[NH2+]C(=N)C1(C)Br | 30.5 ± 0.6 | -7.7 ± 0.6 |
| CB(C)NC(=N)C(C)Br | 48.9 ± 0.6 | -36.5 ± 0.6 |

**C1=CCCSC=1.NC(N)C(N)F**

| product | barrier (kcal/mol) | reaction energy (kcal/mol) |
|---|---|---|
| NC(N)[C@@H](N)[C@H]1SCCC=C1F | 40.2 ± 0.8 | -46.6 ± 0.8 |

**N#COCOCO**

| product | barrier (kcal/mol) | reaction energy (kcal/mol) |
|---|---|---|
| C=O.O=C=NCO | 51.6 ± 0.5 | -6.2 ± 0.5 |
| C=O.N#COCO | 56.4 ± 0.5 | 16.4 ± 0.5 |
| N=C1OCOC1O | 86.5 ± 0.5 | -17.4 ± 0.5 |

**CCCC(=N)/C=C/O**

| product | barrier (kcal/mol) | reaction energy (kcal/mol) |
|---|---|---|
| CCCC(=N)CC=O | 61.7 ± 0.6 | -4.0 ± 0.6 |
| CC/C=C(N)/C=C/O | 67.5 ± 0.6 | 2.9 ± 0.6 |
| CCC/C(N)=C\C=O | 82.3 ± 0.6 | -9.5 ± 0.6 |
| C=CO.CCCC#N | 96.9 ± 0.6 | 8.5 ± 0.6 |
| CCC.N#C/C=C/O | 104.2 ± 0.6 | 7.5 ± 0.6 |

**C=NCC1C/C1=N/S**

| product | barrier (kcal/mol) | reaction energy (kcal/mol) |
|---|---|---|
| C1NCC2CC2=NS1 | 32.4 ± 0.6 | -12.9 ± 0.6 |
| C=NCCCC#[N+][S-] | 40.2 ± 0.6 | -22.9 ± 0.6 |